Isomers by computed energy, kJ/mol (gas phase, no zero-point energy; best shapes found; from a machine-learned potential, ±3 kJ/mol)

| isomer | energy |
|---|---|
| O=C1C=C(O)[C@@H](Cl)[C@@H]1O | 0 |
| O=C1C[C@@H](O)C(=O)[C@@H]1Cl | 22 |
| O=C1[C@H](Cl)C(O)=C[C@H]1O | 50 |
| O=C=CC(O)C(=O)CCl | 95 |
| C=C(O)C(Cl)C(=O)C=O | 100 |
| O=C1[C@H](Cl)[C@H](O)[C@H]2O[C@@H]12 | 112 |
| O=C1[C@@H](Cl)[C@@]2(O)[C@H](O)[C@@H]12 | 171 |

| isomer | energy |
|---|---|
| C=NP(=[OH+])=C([S-])C=C(C)C | 0 |
| C=NP(O)/C(S)=C/C(=C)C | 26 |
| C=[N+]1P(O)C([S-])=CC1(C)C | 46 |
| C=NP(O)C(S)=C=C(C)C | 75 |

| isomer | energy |
|---|---|
| CCC(F)(CNC(C)=O)OC | 0 |
| CCC(F)(C/N=C(/C)O)OC | 62 |
| C=C(O)NCC(F)(CC)OC | 109 |
| C=C([O-])[NH2+]CC(F)(CC)OC | 183 |

| isomer | energy |
|---|---|
| CSN1COCC1(C)N | 0 |
| CSNCOCC(C)=N | 41 |
| C=C(N)COCNSC | 48 |